Computed reactant, transition state and product (gas phase, no zero-point energy; ±0.6 kcal/mol)

NC1(CCl)C=CCS1 → N=C(/C=C\CS)CCl

Reactant (Å):
N -0.101 0.168 1.901
C 0.310 0.019 0.525
C 1.779 -0.383 0.495
Cl 2.818 0.879 1.216
C -0.516 -1.051 -0.136
C -1.254 -0.708 -1.187
C -1.183 0.719 -1.626
S 0.054 1.511 -0.557
H -1.054 0.501 1.939
H 0.484 0.850 2.369
H 2.113 -0.523 -0.526
H 1.927 -1.285 1.082
H -0.500 -2.043 0.297
H -1.894 -1.405 -1.710
H -0.866 0.803 -2.666
H -2.149 1.214 -1.528

Transition state (Å), 46.2 kcal/mol above it:
N 0.047 0.660 1.538
C 0.505 -0.218 0.689
C 1.940 -0.650 0.761
Cl 2.871 0.100 2.069
C -0.350 -1.040 -0.154
C -1.288 -0.654 -1.036
C -1.541 0.721 -1.536
S -0.431 2.018 -0.987
H -0.777 1.182 1.213
H 0.728 1.186 2.069
H 2.414 -0.381 -0.180
H 1.993 -1.729 0.888
H -0.170 -2.102 -0.025
H -1.872 -1.447 -1.495
H -1.515 0.652 -2.629
H -2.582 0.971 -1.299

Product (Å), at 14.4 kcal/mol:
N 0.387 0.926 0.991
C 0.706 -0.241 0.592
C 1.596 -1.216 1.336
Cl 2.219 -0.585 2.867
C 0.241 -0.775 -0.700
C -0.857 -0.391 -1.367
C -1.851 0.631 -0.932
S -1.455 2.273 -1.611
H -0.386 2.444 -0.822
H 0.806 1.108 1.903
H 2.452 -1.477 0.717
H 1.043 -2.127 1.557
H 0.855 -1.554 -1.137
H -1.043 -0.856 -2.327
H -2.837 0.389 -1.326
H -1.905 0.714 0.149

Changing bonds at start, saddle and product (Å; atoms numbered as listed): N1–H9 1.01, 1.03, 2.49; C2–S8 1.86, 2.95, 3.98; S8–H9 2.91, 2.38, 1.34